[R]CC(=O)F with hydroxylamine: calculated barriers against R (electronic energies, gas phase; reactants and products apart; lowest routes found; ±2 kJ/mol)

R = difluoromethyl: NO.O=C(F)CC(F)F → F.O=C(CC(F)F)NO

| R | barrier relative to R = H (kJ/mol) | reaction energy (kJ/mol) |
|---|---|---|
| chloro | -12 | -46 |
| methoxy | -9 | -42 |
| trifluoromethyl | 2 | -38 |
| vinyl | 7 | -34 |
| allyl | 2 | -32 |
| methyl | 31 | -27 |
| mercapto | -13 | -41 |
| chloromethyl | -15 | -36 |
| difluoromethyl | 21 | -38 |
| H | 0 | -29 |
| methoxymethyl | -2 | -40 |
(R = H: 83 kJ/mol)